Ring opening: 6 computed examples (gas phase, electronic energies; closed-shell steps only; machine-learned potential)

(barrier, reaction energy; kcal/mol)
CC1NC2=C1C(=C=N)OCC2 → CC1[NH+]=C(CC[O-])C1=C=C=N: 63 ± 2, +61 ± 2
CCON1C(CCl)=CN1N → CCO/N=C(/C=N/N)CCl: 2 ± 1, -45 ± 1
C=CC1(S)NN(C)C1=C → C=CC(=[SH+])C(=C)N(C)[NH-]: 39 ± 2, +24 ± 2
CC1=CC(C)N1C → C/C=C/C(C)=N/C: 28 ± 1, -16 ± 1
C[C@@H](F)[C@@]1(C=S)S[C@H]1CF → CC(F)C(=C\[S-])/[S+]=C\CF: 46 ± 1, +26 ± 1
CC1NC2=C1C(=C=N)OCC2 → C/C=C1/C(=N)CCOC1=C=N: 27 ± 1, -20 ± 1